Calculated reactions, lowest barriers found (gas phase, electronic energies; reactants and products apart; closed-shell steps only; from a machine-learned potential)

NC[SiH]1C=C(O)CCC1

| product | barrier (kcal/mol) | reaction energy (kcal/mol) | kind |
|---|---|---|---|
| NC[SiH]1CCCC(=O)C1 | 56 ± 1 | -8 ± 1 | [1,3] hydrogen shift |
| C[Si]1(N)C=C(O)CCC1 | 77 ± 1 | -37 ± 1 |  |
| CN.O=C1C=[SiH]CCC1 | 84 ± 1 | 37 ± 1 | loss of methylamine |
| CCC[SiH](C=C=O)CN | 89 ± 1 | 8 ± 1 |  |

CS/C(SN)=C(\C)N

| product | barrier (kcal/mol) | reaction energy (kcal/mol) | kind |
|---|---|---|---|
| CSC(=S)C(C)=N.N | 28 ± 1 | 0 ± 1 | loss of ammonia |

CC1CN1CS.ClC1N=C[C]O1

| product | barrier (kcal/mol) | reaction energy (kcal/mol) | kind |
|---|---|---|---|
| C[C@@H]1CN1CS[C@H]1C=N[C@@H](Cl)O1 | -2 ± 1 | -67 ± 1 | addition |
| CC1CN1CS.ClC1NC#CO1 | 78 ± 1 | 47 ± 1 | hydrogen shift, carried by another molecule |

OC1(OCCl)OCO1

| product | barrier (kcal/mol) | reaction energy (kcal/mol) | kind |
|---|---|---|---|
| C=O.O=C(O)OCCl | 28 ± 1 | -13 ± 1 | retro-[2+2] cycloaddition |
| O=C1OCO1.OCCl | 38 ± 1 | -5 ± 1 |  |

C/C(C(=O)F)=C1\CN1

| product | barrier (kcal/mol) | reaction energy (kcal/mol) | kind |
|---|---|---|---|
| C/C(C1=NC1)=C(/O)F | 23 ± 1 | 12 ± 1 | [1,5] hydrogen shift |
| CC(=C=O)C1=NC1.F | 36 ± 1 | 26 ± 1 | loss of hydrogen fluoride |
| CC1(C(=O)F)CC1=N | 42 ± 2 | -4 ± 1 | [1,3] shift of a group |
| C=[NH+]/[C-]=C(/C)C(=O)F | 46 ± 1 | 29 ± 1 | ring opening |
| C=C1NOC(F)=C1C | 50 ± 2 | 27 ± 1 | [1,5] shift of a group |
| CN=C=C(C)C(=O)F | 50 ± 1 | -15 ± 1 |  |
| C[C@@]1(C(=O)F)[C@H]2CN21 | 68 ± 1 | 13 ± 1 |  |

C=C(Br)C1=NC1.ON1CC1=C=S

| product | barrier (kcal/mol) | reaction energy (kcal/mol) | kind |
|---|---|---|---|
| ON1C/C1=C1\SCC(Br)=C2CN21 | 12 ± 1 | -32 ± 1 | [4+2] cycloaddition |
| C=C(Br)[C@@]12CN1S[C][C@@]21CN1O | 14 ± 1 | -19 ± 1 | [3+2] cycloaddition |
| ON1CC12C(=S)CC(Br)=C1CN12 | 29 ± 1 | -45 ± 1 | [4+2] cycloaddition |
| OCC(Br)(C(=S)C1=NC1)C1=NC1 | 41 ± 1 | -62 ± 1 |  |

OC(O)C(=C=C(Cl)N=S)C=S

| product | barrier (kcal/mol) | reaction energy (kcal/mol) | kind |
|---|---|---|---|
| O=C(O)/C(C=S)=C/C(Cl)=N\S | 44 ± 2 | -57 ± 2 |  |

CC1(Br)NCN1N=C=S

| product | barrier (kcal/mol) | reaction energy (kcal/mol) | kind |
|---|---|---|---|
| Br.C=N/C(C)=N/N=C=S | 39 ± 1 | 1 ± 1 | loss of hydrogen bromide |
| CC1(Br)N=CN1.N#CS | 40 ± 1 | -3 ± 1 |  |
| C=NN=C=S.CC(=N)Br | 40 ± 2 | 2 ± 1 | retro-[2+2] cycloaddition |
| CC1(Br)NCN1SC#N | 47 ± 2 | -12 ± 1 | [1,3] shift of a group |